Computed reactions and their energies (electronic energies, gas phase; relative to the pair in contact; products in contact; closed-shell steps only; from a machine-learned potential)

{"reactant": "O=C/C=C/C1CO1.O=P([O-])(O)O", "reactions_kcal_mol": [{"product": "O=C/C=C/C([O-])COP(=O)(O)O", "reaction_energy": 16.5, "error": 0.8}, {"product": "O=C/C=C/C(C[O-])OP(=O)(O)O", "reaction_energy": 21.2, "error": 0.8}]}


{"reactant": "CN(C)CN.O=N[O-]", "reactions_kcal_mol": [{"product": "CN(C)CNN=O.[OH-]", "reaction_energy": 46.1, "error": 0.6}]}


{"reactant": "C=[NH2+].CS(=O)CN", "reactions_kcal_mol": [{"product": "C=N.CS(=O)C[NH3+]", "reaction_energy": -1.0, "error": 0.5, "type": "hydrogen transfer between molecules"}]}


{"reactant": "CC(=O)N/C=C\\C=O.[C-]#N", "reactions_kcal_mol": [{"product": "CC([O-])(C#N)N/C=C\\C=O", "reaction_energy": 1.9, "error": 0.7, "type": "addition"}, {"product": "CC(=O)NC(C#N)/C=C\\[O-]", "reaction_energy": -11.9, "error": 0.7, "type": "addition"}, {"product": "CC(=O)N[CH-]C(C#N)C=O", "reaction_energy": 29.4, "error": 0.7, "type": "addition"}]}


{"reactant": "C[S-].O=C/C=C/C1CO1", "reactions_kcal_mol": [{"product": "CSC(/C=C/C=O)C[O-]", "reaction_energy": -11.3, "error": 0.6}, {"product": "CSCC([O-])/C=C/C=O", "reaction_energy": -17.3, "error": 0.6}, {"product": "CSC(C=O)/C=C\\C[O-]", "reaction_energy": -7.8, "error": 0.6}, {"product": "CS.[O-]/C=C/C=C1/CO1", "reaction_energy": 14.3, "error": 0.7, "type": "hydrogen transfer between molecules"}, {"product": "CSOC/C=C\\C=C\\[O-]", "reaction_energy": -9.5, "error": 0.6}, {"product": "C=C([O-])/C=C/C=O.CS", "reaction_energy": -24.1, "error": 0.6}]}


{"reactant": "N#CCN.[Br-]", "reactions_kcal_mol": [{"product": "NCBr.[C-]#N", "reaction_energy": 41.7, "error": 0.4, "type": "substitution at carbon"}, {"product": "N.N#C[CH-]Br", "reaction_energy": 44.8, "error": 0.4}]}


{"reactant": "CC(=O)OCN.[F-]", "reactions_kcal_mol": [{"product": "C=N.CC(=O)[O-].F", "reaction_energy": -16.1, "error": 0.5, "type": "loss of hydrogen fluoride"}, {"product": "C=C([O-])OCN.F", "reaction_energy": 3.4, "error": 0.5, "type": "hydrogen transfer between molecules"}, {"product": "CC(=O)[O-].NCF", "reaction_energy": -11.7, "error": 0.5, "type": "substitution at carbon"}]}


{"reactant": "C=C[O-].CC(=O)O/C=C\\C=O", "reactions_kcal_mol": [{"product": "C=COC(/C=C/[O-])OC(C)=O", "reaction_energy": -4.8, "error": 0.5, "type": "addition"}, {"product": "C=COC(/C=C\\[O-])OC(C)=O", "reaction_energy": -4.2, "error": 0.4, "type": "addition"}, {"product": "C=C([O-])O/C=C\\C=O.C=CO", "reaction_energy": 3.9, "error": 0.4, "type": "hydrogen transfer between molecules"}, {"product": "C#C.C=COC=O.CC(=O)[O-]", "reaction_energy": 14.0, "error": 0.5, "type": "loss of acetylene"}]}


{"reactant": "O=C/C=C/C(=O)O.O=[N+]=O", "reactions_kcal_mol": [{"product": "O=CC1C=C(O)O[N+](=O)O1", "reaction_energy": 38.1, "error": 0.7, "type": "[4+2] cycloaddition"}]}


{"reactant": "Cc1ccc(CN)cc1.[NH4+]", "reactions_kcal_mol": [{"product": "Cc1ccc(C[NH3+])cc1.N", "reaction_energy": -3.5, "error": 0.7, "type": "hydrogen transfer between molecules"}]}


{"reactant": "C#CC/C=C/C=O.[Br-]", "reactions_kcal_mol": [{"product": "C=CC(Br)C=O.[C-]#C", "reaction_energy": 60.9, "error": 0.6}]}


{"reactant": "CC#[O+].O=C/C=C/Br", "reactions_kcal_mol": [{"product": "CC(=[OH+])C(Br)C=C=O", "reaction_energy": -8.5, "error": 0.6, "type": "addition"}, {"product": "C=C=O.O=CC[CH+]Br", "reaction_energy": 37.2, "error": 0.6, "type": "hydrogen transfer between molecules"}, {"product": "C/C=[O+]/C(Br)=C\\C=O", "reaction_energy": 17.4, "error": 0.6, "type": "addition"}]}